Calculated reaction energies (gas phase, no zero-point energy; from a machine-learned potential, ±0.03 eV)

reactant: C[C@H]1C[N:1]2[C@@H]1[CH:3]=C[O:2]2
product: C[C@H]1C[N:1]2[C@@H]1[C@H:3]2C=[O:2]
bonds: broken N1–O2; formed N1–C3
reaction energy: -0.51 eV

reactant: C[C@@H:1]1C[N:2]2[O:3]C=C[C@@H:4]12
product: C[CH:1]1C[N:2]1/[CH:4]=C\C=[O:3]
bonds: broken C1–C4, N2–O3; formed C1–N2
reaction energy: -0.99 eV